Calculated reactions, lowest barriers found (gas phase, electronic energies; relative to separate molecules; closed-shell steps only)

CS[SiH2]Cc1ccco1

| product | barrier (kcal/mol) | reaction energy (kcal/mol) |
|---|---|---|
| CS[Si@H]1C[C@]12C=CCO2 | 60.6 ± 0.6 | 36.9 ± 0.6 |
| C=C1C=CC([SiH2]SC)O1 | 63.7 ± 0.6 | 16.8 ± 0.6 |
| C1=C[C@H]2CS[SiH2]C[C@H]1O2 | 78.2 ± 0.6 | 31.1 ± 0.6 |
| CS[SiH2]C=C=C/C=C\O | 83.4 ± 0.6 | 33.7 ± 0.7 |

* * *

CC#C[SiH2]Cc1ccc(Cl)cc1

| product | barrier (kcal/mol) | reaction energy (kcal/mol) |
|---|---|---|
| CC1=C2[SiH2]CC3=C[C@H]1C(Cl)=C[C@@H]32 | 63.5 ± 0.9 | 42.3 ± 0.9 |
| C=C1C=CC(Cl)([SiH2]C#CC)C=C1 | 85.1 ± 0.8 | 27.5 ± 0.8 |
| CC1=C=[SiH]CC2=CC=C(Cl)CC12 | 99.3 ± 2.2 | 59.2 ± 0.9 |

* * *

c1coc([SiH2]Cc2cccs2)c1

| product | barrier (kcal/mol) | reaction energy (kcal/mol) |
|---|---|---|
| C1=C[C@H]2[C@H]3C=C[C@@]4(O3)[SiH2]C[C@]24S1 | 52.7 ± 0.8 | 37.9 ± 0.8 |
| C1=C[C@]2(OC1)[SiH2][C@@H]2c1cccs1 | 72.5 ± 0.8 | 42.4 ± 0.8 |
| C=C1C=CC([SiH2]c2ccco2)S1 | 76.8 ± 0.8 | 15.5 ± 0.8 |
| O=CC=C=C[SiH2]Cc1cccs1 | 82.8 ± 0.9 | 24.3 ± 0.9 |
| S/C=C\C=C=C[SiH2]c1ccco1 | 94.1 ± 0.8 | 46.6 ± 0.8 |
| C=C=CC(=O)[SiH2]Cc1cccs1 | 98.1 ± 0.8 | 33.0 ± 0.8 |

* * *

N=C/C=C/CN.NSC1=NCC1

| product | barrier (kcal/mol) | reaction energy (kcal/mol) |
|---|---|---|
| N=C[C@H](CCN)[C@]1(SN)CC=N1 | 38.8 ± 0.8 | -15.5 ± 0.8 |
| N=C[C@H](CCN)[C@@]1(SN)CC=N1 | 39.2 ± 0.8 | -17.3 ± 0.8 |
| N=CC(CCN)NSC1=NCC1 | 72.6 ± 0.8 | -13.8 ± 0.8 |